Calculated reactions, lowest barriers found (electronic energies, gas phase; reactants and products apart; closed-shell steps only; from a machine-learned potential)

# CNN1C(=N)C(C)(F)N=C1C

| product | barrier (kcal/mol) | reaction energy (kcal/mol) |
|---|---|---|
| C[NH2+]/N=C(\C)[N-]C(C)(F)C#N | 47.1 ± 0.8 | 41.1 ± 0.8 |
| C=N.CC1=NC(C)(F)C(N)=N1 | 55.5 ± 0.8 | -1.4 ± 0.8 |
| C=C1N=C(C)N(NC)C1=N.F | 57.2 ± 0.8 | 12.5 ± 0.8 |
| C=N.CC1=NC(C)(F)C(=N)N1 | 72.3 ± 2.1 | -0.8 ± 0.8 |
| CN1N2C(=N)[C@@](C)(F)N[C@@]12C | 82.3 ± 0.8 | 24.1 ± 0.8 |
| CNN1N=CC(C)(F)N=C1C | 102.6 ± 2.2 | 21.2 ± 0.8 |

# C[C@@H]1OC[Si@H](N(C)N)O[C@@H]1C

| product | barrier (kcal/mol) | reaction energy (kcal/mol) |
|---|---|---|
| CN[Si@]1(N)CO[C@@H](C)[C@@H](C)O1 | 63.2 ± 0.8 | -56.6 ± 0.8 |
| C=N[Si@H]1CO[C@@H](C)[C@@H](C)O1.N | 74.0 ± 0.8 | -5.2 ± 0.8 |

# CCC[C@@H](CBr)[C@@H](P)CC

| product | barrier (kcal/mol) | reaction energy (kcal/mol) |
|---|---|---|
| Br.C=C(CCC)C(P)CC | 54.8 ± 0.8 | 18.0 ± 0.7 |
| CCC=P.CCCCCBr | 86.2 ± 0.8 | 20.5 ± 0.7 |
| CC.CCCC(C=P)CBr | 87.7 ± 0.7 | 19.6 ± 0.7 |
| C=C.CC[C@H](P)[C@@H](C)CBr | 95.0 ± 2.1 | 25.5 ± 0.7 |
| C=C.CCCC(CP)CBr | 110.8 ± 0.7 | 25.0 ± 0.7 |

# COC(=O)/C=C/F.N

| product | barrier (kcal/mol) | reaction energy (kcal/mol) |
|---|---|---|
| COC(=O)CC(N)F | 39.0 ± 0.6 | -23.9 ± 0.6 |
| COC(N)(O)/C=C/F | 45.8 ± 0.6 | 7.7 ± 0.6 |
| CO/C(O)=C\C(N)F | 52.7 ± 0.6 | 5.0 ± 0.6 |
| COC(=O)C(N)CF | 60.4 ± 0.6 | -14.7 ± 0.6 |

# C/C(F)=C\Br.CNN1[C@@H]2B[C@@H]21

| product | barrier (kcal/mol) | reaction energy (kcal/mol) |
|---|---|---|
| CN[N+]12C=[BH-]C1C(Br)C2(C)F | 18.9 ± 0.8 | -30.4 ± 0.8 |
| CNN1[C@@H]2B([C@@H](Br)[C@H](C)F)[C@@H]21 | 20.2 ± 0.8 | -35.2 ± 0.8 |

# COC(=O)/C=C/C=O.Oc1ccccc1

| product | barrier (kcal/mol) | reaction energy (kcal/mol) |
|---|---|---|
| COC(=O)/C=C/[C@@H](O)[C@@H]1C=CC=CC1=O | 20.0 ± 0.6 | 3.2 ± 0.6 |
| COC(=O)[C@@H]1[C@H]2C=C[C@](O)(C=C2)[C@H]1C=O | 28.8 ± 0.6 | 3.3 ± 0.6 |